Isomers by computed energy, kJ/mol (gas phase, no zero-point energy; best shapes found; ±2 kJ/mol)

| isomer | energy |
|---|---|
| N/C=C/C(=O)C(N)=O | 0 |
| N=CCC(=O)C(N)=O | 34 |
| N=C1OC(N)C=C1O | 53 |
| N=C1OC(N)CC1=O | 57 |
| N=C(O)C(=O)/C=C/N | 58 |
| N#CC(=O)CC(N)O | 91 |
| N=CCC(=O)C(=N)O | 97 |
| N=COC(N)C=C=O | 154 |
| N=C1O[C@H]2C[C@]1(O)N2 | 176 |